Hydrogen shift, calculated barrier and reaction energy (gas phase, electronic energies; closed-shell steps only)

barrier, reaction energy in kcal/mol
CC1=C(N)[Si](N)(O)CN1 → CC1=[NH+][CH-][Si@@](N)(O)[C@H]1N: 51.6 ± 0.7, 30.1 ± 0.6
CN1COC(Cl)=N1 → C[N+]1=COC(Cl)[N-]1: 60.5 ± 0.6, 9.5 ± 0.5
C[C@@]1(NO)NC[C@@H](F)[Si@@]1(C)N → C[C@@]1(NO)[NH2+]C[C-](F)[Si@@]1(C)N: 72.2 ± 0.8, 54.6 ± 0.8
C[C@H]1NN[C@H](CO)NN1 → CC1NN[C-](CO)N[NH2+]1: 75.1 ± 0.6, 68.5 ± 0.6
C[C@@H]1[C@@H]2CC[C@H]1O2 → C[C-]1[C@@H]2CC[C@H]1[OH+]2: 78.9 ± 0.3, 78.3 ± 0.3
Nc1ccc(C2CCCC2=O)cc1 → N=C1C=CC(C2CCCC2=O)=CC1: 81.5 ± 0.9, 26.8 ± 0.9